Computed barriers and reaction energies (gas phase, electronic energies; products apart; from a machine-learned potential)

COC(=[CH2:1])[CH:2](C)[O:3][CH3:4] → CO/C([CH3:1])=[CH:2]\C.[O:3]=[CH2:4] (loss of formaldehyde): broken C2–O3, C4–H5; formed C1–H5; barrier 54 ± 1 kcal/mol; ΔE = 13 ± 1 kcal/mol

C=C(OC)[CH:1](C)[O:2][CH3:3] → C=C(OC)[C:1](C)=[O:2].[CH4:3] (loss of methane): broken C1–H4, O2–C3; formed C3–H4; barrier 93 ± 2 kcal/mol; ΔE = -5 ± 1 kcal/mol

CN1CC(=[CH2:1])[CH2:2][CH:3]1C(F)=[CH2:4] → CN1CC(=[CH2:2])[CH2:1][CH2:4]C(F)=[CH:3]1 ([3,3] sigmatropic shift): broken C2–C3; formed C1–C4; barrier 45 ± 1 kcal/mol; ΔE = 0 ± 1 kcal/mol

C=C1C[CH:1](C(F)=[CH2:2])[N:3]([CH3:4])C1 → C=C(C/[CH:1]=C(\F)[CH3:2])C[N:3]=[CH2:4] (rearrangement): broken C1–N3, C4–H5; formed C2–H5; barrier 58 ± 1 kcal/mol; ΔE = 7 ± 1 kcal/mol

C=C1CN(C)[CH:1]([C:2](=C)[F:3])C1 → C=C1CN(C)[C:1](=[C:2]=C)C1.[FH:3] (loss of hydrogen fluoride): broken C1–H4, C2–F3; formed F3–H4; barrier 81 ± 1 kcal/mol; ΔE = 23 ± 1 kcal/mol

CN1C([C:2](F)=[CH2:3])CC(=[CH2:1])[CH2:4]1 → CN1[C@H]2CC(=[CH:4]1)[CH2:1][C@@:2]2(F)[CH3:3] (rearrangement): broken C4–H5; formed C1–C2, C3–H5; barrier 88 ± 2 kcal/mol; ΔE = 36 ± 1 kcal/mol